Calculated reactions, lowest barriers found (gas phase, no zero-point energy; reactants and products apart; closed-shell steps only; machine-learned potential, ±0.03 eV)

**C#CCOC(=O)OC.C#[N+][O-]**
1. COC(=O)OCc1ccno1; barrier 0.50 eV   energy change -3.54 eV
2. COC(=O)OCc1cnoc1; barrier 0.54 eV   energy change -3.54 eV
3. C#CCOC(=O)O/N=C\OC; barrier 1.77 eV   energy change -0.90 eV
4. C#CCOC(=O)OC.[C-]#[N+]O; barrier 2.35 eV   energy change 0.64 eV
5. C=C=COC(=O)OC.[C-]#[N+]O; barrier 2.49 eV   energy change 0.64 eV

* * *

**COC(=O)OCBr.c1cc[nH]c1**
1. COC(O)(OCBr)n1cccc1; barrier 2.37 eV   energy change 0.26 eV
2. CO[C@](O)(OCBr)[C@H]1C=CN=C1; barrier 2.39 eV   energy change 1.02 eV
3. CO[C@](O)(OCBr)[C@@H]1C=CN=C1; barrier 2.40 eV   energy change 0.98 eV
4. COC(=O)O[C@H](Br)[C@@H]1C=CCN1; barrier 2.71 eV   energy change 0.07 eV
5. O=C(OCBr)OCC1C=CCN1; barrier 3.09 eV   energy change 0.17 eV

* * *

**CC(O)N=C=O.Cn1cccc1O**
1. C/C(O)=N/C(=O)C1(O)CC=CN1C; barrier 1.45 eV   energy change -0.53 eV

* * *

**C[O+]1[BH2-]C1(C)C.NC(=O)C(=O)Cl**
1. C[O+]1[BH2-][C@]1(C)C[C@@](O)(Cl)C(N)=O; barrier 3.39 eV   energy change -0.51 eV

* * *

**ClC12CC3C[BH-]1[S+]32**
1. C=CCC1(Cl)BS1; barrier 1.14 eV   energy change 0.06 eV
2. C=C(Cl)[BH-]1CC=[S+]1; barrier 2.05 eV   energy change 0.51 eV

* * *

**C=CC(N)OC=N**
1. C=CC=N.N=CO; barrier 1.87 eV   energy change 0.57 eV
2. C#N.C=CC=O.N; barrier 1.87 eV   energy change 0.96 eV
3. C/C=C/N.N=C=O; barrier 1.94 eV   energy change -0.27 eV
4. C=C=CN.NC=O; barrier 2.39 eV   energy change 0.90 eV
5. C#N.C=CC(N)O; barrier 3.06 eV   energy change 0.65 eV
6. C[C@H]1N=CO[C@@H]1N; barrier 3.52 eV   energy change -0.74 eV